Computed reactions and their energies (electronic energies, gas phase; products apart; closed-shell steps only; ±0.6 kcal/mol)

reactant: C1=NN2CON1C2
product: C1=NCN=N1.C=O
reaction energy: -29.3 kcal/mol

reactant: C=C1SN[C@@H]2N[C@]12C
product: C/C(NC=N)=C1\CS1
reaction energy: -5.2 kcal/mol

reactant: C=C1SN[C@@H]2N[C@]12C
product: C=C1SNC=[NH+][C-]1C
reaction energy: 13.7 kcal/mol

reactant: C=C1SN[C@@H]2N[C@]12C
product: C=C1SN=CC1(C)N
reaction energy: -17.9 kcal/mol

reactant: C=C1SN[C@@H]2N[C@]12C
product: C=C(SN)C1(C)C=N1
reaction energy: 23.0 kcal/mol

reactant: C=C1SN[C@@H]2N[C@]12C
product: C=C1SNC(N)C1=C
reaction energy: -9.0 kcal/mol

reactant: C=C1SN[C@@H]2N[C@]12C
product: C=C1SNC=NC1C
reaction energy: -11.8 kcal/mol

reactant: C=C1SN[C@@H]2N[C@]12C
product: CC1=C(C)SN=CN1
reaction energy: -23.7 kcal/mol

reactant: C=C1SN[C@@H]2N[C@]12C
product: C=C1SN=CNC1C
reaction energy: -19.9 kcal/mol

reactant: C=C1SN[C@@H]2N[C@]12C
product: C[C@]12SN[C@@H]3N1[C@]32C
reaction energy: 11.9 kcal/mol

reactant: C[C@@H]1[C@@H]2O[C@@H](C[SiH2]2)C[C@@H]1C
product: C[C@@H]1[C@H](O)[SiH2]C=CC[C@@H]1C
reaction energy: 14.8 kcal/mol

reactant: CN1COCC(=O)S1
product: C=NCOCC(O)=S
reaction energy: 9.5 kcal/mol

reactant: CN1COCC(=O)S1
product: C=C(O)SN(C)C=O
reaction energy: -4.1 kcal/mol

reactant: CN1COCC(=O)S1
product: C=NCOCC(=O)S
reaction energy: 5.8 kcal/mol

reactant: CN1COCC(=O)S1
product: CN(S)COC=C=O
reaction energy: 38.3 kcal/mol

reactant: CN1COCC(=O)S1
product: CN1COC=C(O)S1
reaction energy: 14.6 kcal/mol

reactant: CN1COCC(=O)S1
product: C/N=C\OCC(O)=S
reaction energy: 0.9 kcal/mol